Computed reactant, transition state and product (electronic energies, gas phase; ±0.016 eV)

CC(O)OC1=CC1 → CC=O.O=C1CC1 (loss of acetaldehyde)

15
reactant, positions in Å
C 0.52 1.85 1.59
C 0.61 0.73 0.60
O 1.35 1.16 -0.49
O -0.73 0.39 0.21
C -0.78 -0.71 -0.52
C -0.19 -1.72 -1.09
C -1.71 -1.57 -1.27
H -0.06 1.54 2.46
H 0.02 2.70 1.12
H 1.52 2.15 1.90
H 1.05 -0.18 1.04
H 1.42 0.43 -1.12
H 0.66 -2.33 -1.32
H -2.38 -2.23 -0.72
H -2.10 -1.24 -2.23

15
transition state, 1.31 eV above the reactant
C 0.59 1.97 1.39
C 0.86 0.67 0.71
O 1.17 0.69 -0.53
O -0.86 -0.04 0.78
C -0.88 -0.85 -0.16
C -0.08 -1.48 -1.07
C -1.60 -1.32 -1.37
H 0.09 1.80 2.34
H -0.02 2.60 0.75
H 1.54 2.47 1.57
H 1.26 -0.13 1.33
H 0.69 -0.31 -1.03
H 0.60 -2.31 -1.17
H -2.24 -2.18 -1.22
H -1.92 -0.64 -2.15

15
product, -0.62 eV relative to the reactant
C 0.40 2.36 1.06
C 1.08 1.29 0.28
O 0.90 1.08 -0.90
O -0.88 -0.79 1.37
C -0.79 -1.22 0.25
C -0.01 -2.01 -0.71
C -1.35 -1.28 -1.10
H -0.25 1.88 1.79
H -0.18 3.00 0.41
H 1.14 2.94 1.61
H 1.77 0.64 0.85
H 0.90 -1.58 -1.09
H -0.05 -3.09 -0.64
H -2.22 -1.89 -1.28
H -1.25 -0.39 -1.71

Changing bonds at start, saddle and product (Å; atoms numbered as listed): C2–O4 1.44, 1.87, 3.06; O3–H12 0.96, 1.22, 2.67; C6–H12 2.69, 1.41, 1.08


NC(Cl)C1=CO1 → N/C=C(\Cl)C=O

10
reactant, positions in Å
N -1.38 -0.90 -0.27
C -0.36 -0.45 0.64
Cl 0.60 -1.83 1.22
C 0.58 0.52 0.05
C 1.62 1.07 -0.41
O 0.28 1.79 -0.62
H -0.96 -1.21 -1.13
H -1.99 -0.12 -0.49
H -0.84 -0.00 1.51
H 2.63 1.30 -0.70

10
transition state, 0.04 eV above the reactant
N -1.41 -0.95 -0.23
C -0.33 -0.49 0.59
Cl 0.57 -1.90 1.26
C 0.68 0.33 -0.06
C 1.53 1.22 -0.42
O 0.38 1.91 -0.66
H -1.05 -1.31 -1.11
H -2.01 -0.17 -0.45
H -0.74 0.04 1.45
H 2.56 1.49 -0.57

10
product, -3.63 eV relative to the reactant
N -1.49 -1.01 -0.37
C -0.68 0.04 -0.13
Cl 1.47 -1.54 0.04
C 0.65 -0.01 0.06
C 1.45 1.18 0.28
O 1.00 2.31 0.31
H -1.12 -1.94 -0.32
H -2.48 -0.89 -0.38
H -1.14 1.03 -0.11
H 2.53 1.00 0.43

Changing bonds at start, saddle and product (Å; atoms numbered as listed): C2–Cl3 1.78, 1.79, 2.68; C4–O6 1.46, 1.72, 2.36; Cl3–C4 2.63, 2.60, 1.73